Computed reactant, transition state and product (gas phase, no zero-point energy; machine-learned potential, ±0.6 kcal/mol)

C/C(=C/N)CC#CN → CC1(C=N)C/C1=C\N

18
reactant, positions in Å
C 0.3 0.9 -2.3
C -0.3 0.1 -1.2
C -1.5 0.3 -0.8
N -2.2 -0.5 0.2
C 0.6 -0.9 -0.5
C 0.9 -0.5 0.9
C 1.1 -0.2 2.1
N 1.2 0.2 3.4
H 0.7 0.3 -3.1
H 1.2 1.5 -1.9
H -0.4 1.6 -2.7
H -2.2 1.0 -1.3
H -1.5 -0.7 1.0
H -3.0 -0.0 0.6
H 0.1 -1.9 -0.5
H 1.5 -1.0 -1.0
H 1.5 1.1 3.5
H 1.9 -0.4 3.9

18
transition state, 45.7 kcal/mol above the reactant
C 0.5 0.8 -2.2
C -0.1 -0.1 -1.2
C -1.4 0.3 -0.6
N -1.9 -0.3 0.5
C 0.7 -1.1 -0.6
C 1.1 -0.4 0.7
C 0.4 -0.1 1.7
N 0.6 -0.0 3.1
H 0.9 0.2 -3.0
H 1.4 1.3 -1.8
H -0.1 1.6 -2.5
H -1.9 1.1 -1.1
H -0.8 0.0 1.4
H -2.7 0.2 0.7
H 0.1 -2.0 -0.3
H 1.6 -1.4 -1.2
H 0.1 0.7 3.6
H 1.6 -0.1 3.4

18
product, -1.4 kcal/mol relative to the reactant
C 0.5 0.9 -1.8
C -0.2 -0.0 -0.8
C -1.6 -0.3 -0.9
N -2.1 -1.4 -0.7
C 0.7 -1.1 -0.1
C 0.4 0.1 0.6
C 0.4 0.8 1.8
N 0.9 0.3 3.0
H 0.4 0.4 -2.8
H 1.5 1.0 -1.6
H -0.0 1.8 -1.9
H -2.2 0.6 -1.2
H -0.1 1.7 1.8
H -3.2 -1.3 -0.8
H 0.1 -2.0 0.1
H 1.7 -1.3 -0.5
H 1.4 1.0 3.5
H 1.5 -0.5 2.8

Bond lengths, start to saddle to product (Å; atoms in order): N4–H13 1.01, 1.45, 4.48; C2–C6 2.48, 2.23, 1.47; C7–H13 2.89, 1.24, 1.08